Lowest calculated barriers found (gas phase, no zero-point energy; products apart; closed-shell steps only)

# Nc1ccc([C@H]2CC[C@@H]([N+](=O)[O-])C2=O)cc1

| product | barrier (kcal/mol) | reaction energy (kcal/mol) |
|---|---|---|
| Nc1ccc(C2CCC=[N+]([O-])OC2=O)cc1 | 48.6 ± 1.1 | 12.3 ± 1.1 |
| Nc1ccc(C2CC=CC2=O)cc1.O=NO | 49.7 ± 1.1 | 11.6 ± 1.1 |
| Nc1ccc([C@H]2CC[C@@H](ON=O)C2=O)cc1 | 67.5 ± 1.2 | 2.2 ± 1.1 |


# CC(CN)OC/N=C\F

| product | barrier (kcal/mol) | reaction energy (kcal/mol) |
|---|---|---|
| C=NCF.CC(=O)CN | 46.5 ± 0.6 | 7.6 ± 0.6 |
| F.[C-]#[N+]COC(C)CN | 56.4 ± 0.6 | 18.9 ± 0.6 |
| C[C@H]1CN[C@@H](F)NCO1 | 65.6 ± 0.6 | -11.7 ± 0.6 |
| C=C(C)OC/N=C\F.N | 76.3 ± 0.7 | 17.6 ± 0.6 |
| C=O.CC(CN)/N=C/F | 77.6 ± 0.6 | 13.3 ± 0.6 |
| C=N.CCOC/N=C\F | 112.3 ± 0.6 | 24.7 ± 0.6 |
| CCC(N)OC/N=C\F | 120.4 ± 0.7 | -5.2 ± 0.6 |


# FC(F)(F)C=S

| product | barrier (kcal/mol) | reaction energy (kcal/mol) |
|---|---|---|
| FC1SC1(F)F | 68.3 ± 0.5 | 14.8 ± 0.4 |
| FSC=C(F)F | 74.0 ± 0.5 | 24.4 ± 0.4 |
| F.FC(F)=C=S | 85.6 ± 0.5 | 41.2 ± 0.4 |


# O=C1OCC2CN2O1

| product | barrier (kcal/mol) | reaction energy (kcal/mol) |
|---|---|---|
| C=NC1COC(=O)O1 | 45.6 ± 0.6 | -52.2 ± 0.6 |
| C=NC1CO1.O=C=O | 47.0 ± 0.7 | -34.2 ± 0.6 |
| O=C(O)OCC1C=N1 | 51.9 ± 0.6 | -25.7 ± 0.6 |
| O=C1OCC2(CN2)O1 | 76.7 ± 0.6 | -40.9 ± 0.6 |
| O=CON1CC1C=O | 81.0 ± 0.6 | 8.1 ± 0.6 |